[1,3] shift of a group, calculated (electronic energies, gas phase; closed-shell steps only)

reaction energy, barrier in kJ/mol
- CCC1C(C)=C=NN1C → CC[C@@H]1N(C)[C@]1(C)C#N: -259 ± 3, 101 ± 9
- O=C=C=C1COCC=C=N1 → N#CC1COCC1=C=C=O: -191 ± 3, 158 ± 9
- C=CC(Cl)(C=C)OCC → C=C/C(=C\CCl)OCC: -22 ± 3, 146 ± 3
- CCN(C)C(=O)SN → CC/N=C(/OC)SN: +94 ± 2, 314 ± 2
- C/C([O-])=C\C=O → [CH-]=COC(C)=O: +226 ± 1, 266 ± 1
- CCC#CC(O)CS → CCC(O)=C=CCS: -7 ± 2, 288 ± 2
- NC=C=C(N)C(Cl)CBr → N/C=C(Cl)/C(N)=C\CBr: -78 ± 3, 200 ± 3
- NNC1=C=CN=CO1 → N=c1ocncc1N: -306 ± 2, 192 ± 9
- C=C(C(C)OCC)N(C)C → CCOC(C)/C(CC)=N\C: -33 ± 3, 369 ± 3
- C[C@@H]1O[C@H]1C#CO → CC1C=C=C(O)O1: -67 ± 1, 225 ± 1
- OC(F)=C=NC1CS1 → O/C(F)=C1/CSC=N1: -212 ± 2, 211 ± 2
- CCCS/C=N/CC#N → CCCN(C=S)CC#N: -24 ± 3, 255 ± 3
- CB(C)N=C=N → CB(C)NC#N: -35 ± 2, 161 ± 2
- O=N[C@@H]1O[C@H]1C(=O)Cl → O=C(Cl)C1OC=NO1: -149 ± 2, 145 ± 9
- C=C([O-])S(C)(=O)=O → CCC(=O)S(=O)[O-]: -58 ± 2, 285 ± 9